Computed reactions, easiest found (gas phase, electronic energies; reactants and products apart; closed-shell steps only; from a machine-learned potential)

C=C(C)COOC.Cl
- COOCC(C)(C)Cl: barrier 34.5 ± 0.6 kcal/mol   reaction energy -21.3 ± 0.6 kcal/mol
- COOCC(C)CCl: barrier 42.6 ± 0.6 kcal/mol   reaction energy -18.8 ± 0.6 kcal/mol
B/C=C/C(F)CCl
- F[C@H](CCl)[C@H]1BC1: barrier 48.2 ± 0.5 kcal/mol   reaction energy 12.2 ± 0.5 kcal/mol
- BC(F)/C=C/CCl: barrier 60.3 ± 0.5 kcal/mol   reaction energy 7.0 ± 0.5 kcal/mol
- B/C=C/C=C/Cl.F: barrier 63.2 ± 0.5 kcal/mol   reaction energy 7.9 ± 0.5 kcal/mol
- B/C=C/C(=C)F.Cl: barrier 64.9 ± 0.5 kcal/mol   reaction energy 11.9 ± 0.5 kcal/mol
- BC[C@H]1[C@@H](F)[C@@H]1Cl: barrier 76.0 ± 0.5 kcal/mol   reaction energy 16.0 ± 0.5 kcal/mol
- BC=C=CCCl.F: barrier 76.6 ± 0.5 kcal/mol   reaction energy 21.3 ± 0.5 kcal/mol
- B/C=C/CC(F)Cl: barrier 79.7 ± 0.5 kcal/mol   reaction energy -1.8 ± 0.5 kcal/mol
CSN1OCC(C)S1
- C/[SH]=N/SC(C)C=O: barrier 30.4 ± 0.7 kcal/mol   reaction energy -0.1 ± 0.6 kcal/mol
- C/[S+]=N/SC(C)C[O-]: barrier 30.7 ± 2.1 kcal/mol   reaction energy 25.5 ± 2.1 kcal/mol
- CSS1=NOCC1C: barrier 38.3 ± 2.1 kcal/mol   reaction energy 11.0 ± 0.6 kcal/mol
- C=CCON(S)SC: barrier 67.4 ± 0.6 kcal/mol   reaction energy 21.6 ± 0.6 kcal/mol
O=C=C(O)CCCCO
- O=C1OCCCCC1O: barrier 38.0 ± 0.4 kcal/mol   reaction energy -39.5 ± 0.4 kcal/mol
- O=C[C@]1(O)CCC[C@@H]1O: barrier 46.7 ± 0.4 kcal/mol   reaction energy -32.1 ± 0.4 kcal/mol
- O=C(O)C1(O)CCCC1: barrier 60.9 ± 0.5 kcal/mol   reaction energy -54.6 ± 0.4 kcal/mol
- O=CCCCCO.[C-]#[O+]: barrier 61.4 ± 0.4 kcal/mol   reaction energy -19.0 ± 0.4 kcal/mol
- C=CCCC(O)=C=O.O: barrier 71.8 ± 0.4 kcal/mol   reaction energy 11.7 ± 0.4 kcal/mol
- O.O=C=C=CCCCO: barrier 78.7 ± 0.4 kcal/mol   reaction energy 16.0 ± 0.4 kcal/mol
- C=O.CCCC(O)=C=O: barrier 93.2 ± 0.4 kcal/mol   reaction energy 18.4 ± 0.4 kcal/mol
C/N=C(/N)CSN
- CNC(=N)CSN: barrier 44.7 ± 0.5 kcal/mol   reaction energy -2.3 ± 0.5 kcal/mol
- C/N=C(/N)C=S.N: barrier 74.9 ± 2.1 kcal/mol   reaction energy 10.5 ± 0.5 kcal/mol
- CN=C=N.CSN: barrier 86.6 ± 0.5 kcal/mol   reaction energy 22.5 ± 0.5 kcal/mol
CC#CCN.CC(=O)S
- CC(=S)O/C(C)=C/CN: barrier 30.6 ± 0.6 kcal/mol   reaction energy -22.3 ± 0.6 kcal/mol
- C=C=C(CN)C(C)(O)S: barrier 38.1 ± 0.6 kcal/mol   reaction energy -7.1 ± 0.6 kcal/mol
- CC(=C=CN)C(C)(O)S: barrier 39.6 ± 0.6 kcal/mol   reaction energy -7.6 ± 0.6 kcal/mol
- C=C(S)O/C(C)=C/CN: barrier 44.3 ± 0.6 kcal/mol   reaction energy -5.8 ± 0.6 kcal/mol
C=C(N)S.C[Si](C)(C)CO
- C.C=C(N)S[Si](C)(C)CO: barrier 55.4 ± 0.7 kcal/mol   reaction energy -19.0 ± 0.7 kcal/mol
- C[Si](C)(C)COCC(N)S: barrier 61.5 ± 0.7 kcal/mol   reaction energy -10.8 ± 0.7 kcal/mol
C=CNC(C)C#COC
- C=CC#COC.CC=N: barrier 53.3 ± 0.7 kcal/mol   reaction energy 14.3 ± 0.6 kcal/mol
- C=C=N.CC=C=COC: barrier 56.8 ± 0.6 kcal/mol   reaction energy 13.0 ± 0.7 kcal/mol
- C/C=N/C(C)C#COC: barrier 63.6 ± 0.6 kcal/mol   reaction energy -4.5 ± 0.6 kcal/mol
C#CC(C)(F)C(C)=N
- C=C=C(C)F.CC#N: barrier 43.8 ± 0.6 kcal/mol   reaction energy 5.6 ± 0.6 kcal/mol
- CC(=N)C(C)=C=CF: barrier 65.1 ± 0.6 kcal/mol   reaction energy -1.6 ± 0.6 kcal/mol
- C=C=C(C)F.C=C=N: barrier 70.9 ± 0.6 kcal/mol   reaction energy 33.5 ± 0.6 kcal/mol
- CC(=N)C=C=C(C)F: barrier 79.7 ± 0.6 kcal/mol   reaction energy -3.5 ± 0.6 kcal/mol
- C=C1N=C(C)C1(C)F: barrier 88.2 ± 0.6 kcal/mol   reaction energy -8.8 ± 0.6 kcal/mol
CSC(S)=C=C=C=O
- CSC(=S)C#CC=O: barrier 38.2 ± 0.6 kcal/mol   reaction energy -10.7 ± 0.6 kcal/mol
- CSC([S-])=C=CC#[O+]: barrier 39.1 ± 2.1 kcal/mol   reaction energy 6.0 ± 0.6 kcal/mol
- C[SH+]C([S-])=C=C=C=O: barrier 39.4 ± 0.6 kcal/mol   reaction energy 33.6 ± 0.6 kcal/mol
- CSC(=S)C=C=C=O: barrier 43.4 ± 2.1 kcal/mol   reaction energy -15.4 ± 0.6 kcal/mol
- CSC1SC1=C=C=O: barrier 44.0 ± 0.6 kcal/mol   reaction energy -4.0 ± 0.6 kcal/mol
- C=[S+]C(S)=C=C=C[O-]: barrier 55.6 ± 0.6 kcal/mol   reaction energy 22.7 ± 0.6 kcal/mol
C=CSC(N)=S.NCC(Br)CCl
- C=CS[C@](N)([S-])[NH2+]C[C@@H](Br)CCl: barrier 18.7 ± 0.8 kcal/mol   reaction energy 16.2 ± 0.8 kcal/mol
- NCC(Br)(CCl)CCSC(N)=S: barrier 80.0 ± 0.8 kcal/mol   reaction energy -26.7 ± 0.8 kcal/mol
CCC(C)(Cl)C(=N)F
- CCC(C)(Cl)C#N.F: barrier 52.3 ± 0.6 kcal/mol   reaction energy 4.8 ± 0.6 kcal/mol
- C/C=C(\C)C(=N)F.Cl: barrier 54.7 ± 0.6 kcal/mol   reaction energy 13.2 ± 0.6 kcal/mol
- C=C(CC)C(=N)F.Cl: barrier 55.5 ± 0.6 kcal/mol   reaction energy 15.5 ± 0.6 kcal/mol
- C/C=C(/C)C(=N)F.Cl: barrier 56.8 ± 0.6 kcal/mol   reaction energy 15.9 ± 0.6 kcal/mol
- C[C@@H](C(=N)F)[C@H](C)Cl: barrier 69.4 ± 0.6 kcal/mol   reaction energy -1.8 ± 0.6 kcal/mol
- CCC(CCl)C(=N)F: barrier 76.3 ± 0.6 kcal/mol   reaction energy 1.0 ± 0.6 kcal/mol